[1,5] hydrogen shift, calculated reaction energy (gas phase, no zero-point energy; closed-shell steps only; machine-learned potential)

reaction energy in kJ/mol
CC1CCN=C1/C=C\O → CC1CCN/C1=C\C=O: -16 ± 3
CC1=CC(C)=C(OC=S)C1 → CC1=CC(C)C=C1OC=S: 9 ± 3
C=C/N=C(\N)C(=C)CC → C=C(CC)C(=N)/N=C\C: 3 ± 3
C=C(N)CC1=C(Cl)CC=C1 → C=C(N)CC1=CC=CC1Cl: 14 ± 3
C=N/C(C)=C(\C)CC(C)S → C=C(CC(C)S)/C(C)=N\C: 0 ± 3
C=C(CC)/C(=C\CC)OC → C/C=C/C(OC)=C(\C)CC: -8 ± 2
CCO/C(S)=N/C(CC)=N\C → C=N/C(CC)=N\C(S)OCC: 75 ± 3
C#C/C(N[SiH2]O)=C(\C)SC → C=C=C(N[SiH2]O)C(=C)SC: 16 ± 3
CC(=O)NCC(N)C(=O)O → C/C(O)=[NH+]/C/C(N)=C(/[O-])O: 193 ± 3
C#CN1CC=CC(F)=C1C → C#CN1C=CC=C(F)C1C: -13 ± 3
CC=C=C=CCl → C=CC#CCCl: -30 ± 2
CC1CC=C1C(N)=S → CC1C=C/C1=C(/N)S: 78 ± 2
C=C1C=C(O)C1 → CC1=CC(=O)C1: -64 ± 1
CC(C(=O)O)c1cccs1 → C/C(C(=O)O)=C1/C=CCS1: 38 ± 3
CC1CC(N)=NC1=O → CC1C=C(N)N=C1O: 77 ± 2